[4+2] cycloaddition, calculated (gas phase, electronic energies; relative to separate molecules)

barrier, reaction energy in kcal/mol
C1=NOC[SiH2]1.C=CC#CP → PC1=C=CCC2[SiH2]CON12: 30 ± 1, 1 ± 1
C#CCCC=S.Nc1occc1F → C#CCC[C@@H]1S[C@@H]2C=C(F)[C@@]1(N)O2: 5 ± 1, -24 ± 1
ClC1C=CC=C1.O=C1NC1CF → FC[C@@H]1N[C@]12O[C@H]1C=C[C@@H]2[C@H]1Cl: 23 ± 1, -17 ± 1
C=C(F)C#CF.O=C1OC1(F)Cl → FC1=C=C(F)[C@@]2(OC1)O[C@@]2(F)Cl: 30 ± 1, -15 ± 1
C=C(O)P(C)Cl.C=C(S)/C=N/S → CP(Cl)C1(O)CC(S)=CN(S)C1: 30 ± 1, -30 ± 1
C=NC#CC#N.CN(N)[PH]#[N+][S-] → CN(N)PN1CN=C=C(C#N)S1: 6 ± 2, -45 ± 2
C=C(F)/N=C\F.C=NC(O)Cl → O[C@@H](Cl)N1CCC(F)=N[C@H]1F: 17 ± 1, -48 ± 1
CC1C=C1P.O=c1nnoo[pH]o1 → C[C@@H]1[C@H]2N3N=C(OPOO3)O[C@@]12P: 26 ± 1, -8 ± 1
C=C1CN=C1C.O=C1CC(F)C1 → CC1=C2CO[C@]3(C[C@H](F)C3)N1C2: 50 ± 1, 42 ± 1
C=NC#CNC.CC1=COSC1 → CNC1=C=NC[C@@H]2OSC[C@]12C: 22 ± 1, -29 ± 1
CC1C=CC=N1.O=C(S)Cl → C[C@@H]1[C@@H]2C=CN1[C@@](S)(Cl)O2: 40 ± 1, 20 ± 1
Cc1nc(F)c(O)o1.S=C1CSC1S → C[C@@]12N=C(F)[C@@](O)(O1)[C@]1(CS[C@@H]1S)S2: 7 ± 1, -23 ± 1